Lowest calculated barriers found (electronic energies, gas phase; relative to separate molecules; products apart, ions in contact)

reactant: C=C(C)C(=O)C(=S)C(C)(C)C
product: CC(C)(C)[C@]12C[C@](C)(S1)C2=O
reaction energy: 46 ± 3 kJ/mol
barrier: 222 ± 9 kJ/mol

reactant: C=C(C)C(=O)C(=S)C(C)(C)C
product: C=C1CSC(C(C)(C)C)C1=O
reaction energy: -62 ± 3 kJ/mol
barrier: 247 ± 9 kJ/mol

---

reactant: C=C(N)PC=O.O=c1[nH]cco1
product: C=C(N)/P=C/OC1COC(=O)N1
reaction energy: -50 ± 4 kJ/mol
barrier: 111 ± 4 kJ/mol

reactant: C=C(N)PC=O.O=c1[nH]cco1
product: C=C(N)P(C=O)C1COC(=O)N1
reaction energy: -94 ± 4 kJ/mol
barrier: 155 ± 4 kJ/mol

reactant: C=C(N)PC=O.O=c1[nH]cco1
product: C=C(NC1(O)NC=CO1)PC=O
reaction energy: 43 ± 4 kJ/mol
barrier: 201 ± 4 kJ/mol

reactant: C=C(N)PC=O.O=c1[nH]cco1
product: C=C(NC1COC(=O)N1)PC=O
reaction energy: -60 ± 4 kJ/mol
barrier: 259 ± 4 kJ/mol

---

reactant: CC1C=CC(N)=C1CF
product: C=C1C(=N)C=CC1C.F
reaction energy: 34 ± 3 kJ/mol
barrier: 115 ± 3 kJ/mol

reactant: CC1C=CC(N)=C1CF
product: CC1=C(CF)C(N)=CC1
reaction energy: -11 ± 3 kJ/mol
barrier: 119 ± 3 kJ/mol

reactant: CC1C=CC(N)=C1CF
product: CC1=CC=C(N)C1CF
reaction energy: -5 ± 3 kJ/mol
barrier: 136 ± 3 kJ/mol

reactant: CC1C=CC(N)=C1CF
product: CC1C=C(N)C(CF)=C1
reaction energy: -2 ± 3 kJ/mol
barrier: 181 ± 3 kJ/mol

reactant: CC1C=CC(N)=C1CF
product: NC1=C[C@H]2C[C@H]2[C@@H]1CF
reaction energy: 47 ± 3 kJ/mol
barrier: 305 ± 3 kJ/mol

---

reactant: [OH2+]/N=C(\S)CBr
product: O/N=C(\[SH2+])CBr
reaction energy: -10 ± 2 kJ/mol
barrier: 29 ± 2 kJ/mol

reactant: [OH2+]/N=C(\S)CBr
product: O.[SH+]=C=NCBr
reaction energy: -173 ± 2 kJ/mol
barrier: 48 ± 2 kJ/mol

reactant: [OH2+]/N=C(\S)CBr
product: O/[NH+]=C(\S)CBr
reaction energy: -108 ± 2 kJ/mol
barrier: 129 ± 2 kJ/mol

---

reactant: CSN(CN=O)OCCO
product: C=NSC.O=NOCCO
reaction energy: -61 ± 3 kJ/mol
barrier: 143 ± 3 kJ/mol

reactant: CSN(CN=O)OCCO
product: CS/N=C\N=O.OCCO
reaction energy: -90 ± 9 kJ/mol
barrier: 185 ± 3 kJ/mol

reactant: CSN(CN=O)OCCO
product: CS/N=C/N=O.OCCO
reaction energy: -94 ± 3 kJ/mol
barrier: 193 ± 9 kJ/mol

reactant: CSN(CN=O)OCCO
product: CSN(/C=N/O)OCCO
reaction energy: -75 ± 3 kJ/mol
barrier: 271 ± 3 kJ/mol

reactant: CSN(CN=O)OCCO
product: C=CO.CSN(O)CN=O
reaction energy: 61 ± 3 kJ/mol
barrier: 295 ± 3 kJ/mol

reactant: CSN(CN=O)OCCO
product: CSN(CN=O)OC(C)O
reaction energy: -37 ± 3 kJ/mol
barrier: 414 ± 3 kJ/mol

---

reactant: C=C1COC12C=C(Cl)C2=O
product: C=C1CO/C1=C/C(Cl)=C=O
reaction energy: 6 ± 3 kJ/mol
barrier: 102 ± 3 kJ/mol

reactant: C=C1COC12C=C(Cl)C2=O
product: C#CCOC1=CC(Cl)C1=O
reaction energy: 45 ± 3 kJ/mol
barrier: 285 ± 3 kJ/mol

---

reactant: ClC1=CN2NC12.N#CC1=C2PC12
product: N#CC1=CP[C@]12[C@H]1N3N[C@H]3[C@]12Cl
reaction energy: -279 ± 4 kJ/mol
barrier: 22 ± 4 kJ/mol

reactant: ClC1=CN2NC12.N#CC1=C2PC12
product: N#CC1=C[PH+]=C1C1N[N-]C=C1Cl
reaction energy: -374 ± 10 kJ/mol
barrier: 61 ± 4 kJ/mol

---

reactant: C=CNPC.CPSCCl
product: CPNC(C)P(C)SCCl
reaction energy: -98 ± 3 kJ/mol
barrier: 145 ± 3 kJ/mol